Isomers by computed energy, kcal/mol (gas phase, no zero-point energy; best shapes found; ±0.6 kcal/mol)

isomer,energy
CC1CNC(=O)NC1=O,0.0
NC(=O)C1CNC(=O)C1,7.4
NCC1CC(=O)NC1=O,8.6
NCC1CC(O)=NC1=O,24.4
NCC1CC(=O)N=C1O,26.4
N=C1CC(CN)C(=O)O1,26.6
N=C1OC(=O)CC1CN,27.0
CC(CN)C(=O)N=C=O,27.6
O=C1N[C@@]2(O)C[C@@H]1CN2,27.8
NCC1=C(O)NC(=O)C1,28.9
NCCCC(=O)N=C=O,29.1
O=C1C[C@@H]2CN[C@]2(O)N1,33.2
NCC1C=C(O)NC1=O,34.2
NCC(C=C=O)C(N)=O,41.8
NCC(=C=O)CC(N)=O,42.5

isomer,energy
C#CCC1CC(=O)NC1=O,0.0
C=C1CC2CC(=O)N=C2O1,1.7
C=C1CC12CC(=O)NC2=O,3.8
C=C1CC2CC(=O)N1C2=O,15.6
C#CCC1CC(O)=NC1=O,16.1
C#CCC1CC(=O)N=C1O,16.8
C#CCC1=C(O)NC(=O)C1,22.4
C#CCC1C=C(O)NC1=O,24.7
C#CCC(C=C=O)C(N)=O,33.0
C#CCC(=C=O)CC(N)=O,34.9
C=C=COC1=CCC(=O)N1,37.8
O=C1C[C@@H]2C=C=CO[C@H]2N1,48.6

isomer,energy
C/N=C/OCSC=O,0.0
COC1N=COCS1,5.7
CO/C=N/COC=S,9.7
[C-]#[N+]C(OC)SCO,28.3

isomer,energy
CCC1=C(OC)C(=O)CC1,0.0
CCC1=C(OC)C(O)=CC1,14.9
CC/C(=C\OC)CC=C=O,30.4
C/C=C(/CC)C(=C=O)OC,37.2